Easiest reactions found, calculated (gas phase, electronic energies; reactants and products apart; closed-shell steps only; machine-learned potential)

{"reactant": "O=C(CF)OP(=O)(O)O", "reactions_ev": [{"product": "O=C=CF.O=P(O)(O)O", "barrier": 2.07, "reaction_energy": 1.91, "error": 0.03}]}

---

{"reactant": "CC(=O)OP(=O)(O)O.c1c[nH]cn1", "reactions_ev": [{"product": "CC(=O)OP(O)(O)(O)n1ccnc1", "barrier": 1.23, "reaction_energy": 0.72, "error": 0.04, "type": "addition"}]}

---

{"reactant": "C[C@H](S)[C@@H]1C[C@@]1(C)F", "reactions_ev": [{"product": "C=C(C)[C@H](F)[C@H](C)S", "barrier": 2.85, "reaction_energy": -0.34, "error": 0.09}, {"product": "C=C1C[C@H]1[C@H](C)S.F", "barrier": 3.01, "reaction_energy": 1.06, "error": 0.02, "type": "loss of hydrogen fluoride"}, {"product": "C/C=C\\C(C)(F)CS", "barrier": 3.15, "reaction_energy": -0.29, "error": 0.09}, {"product": "CC1=C(C(C)S)C1.F", "barrier": 3.22, "reaction_energy": 1.49, "error": 0.02, "type": "loss of hydrogen fluoride"}, {"product": "CC1=C[C@H]1[C@H](C)S.F", "barrier": 3.28, "reaction_energy": 1.53, "error": 0.02, "type": "loss of hydrogen fluoride"}, {"product": "C/C=C1\\CC1(C)F.S", "barrier": 3.31, "reaction_energy": 1.36, "error": 0.09, "type": "loss of hydrogen sulfide"}]}

---

{"reactant": "FC#CC#CC1C=N1", "reactions_ev": [{"product": "N#CCC#CC#CF", "barrier": 1.62, "reaction_energy": -1.73, "error": 0.09}, {"product": "N=C=CC#CC#CF", "barrier": 1.85, "reaction_energy": -0.87, "error": 0.02}, {"product": "FC1=C=C=C=CN=C1", "barrier": 2.86, "reaction_energy": -0.36, "error": 0.03, "type": "[1,5] shift of a group"}, {"product": "FC=C=C=C=C1C=N1", "barrier": 3.23, "reaction_energy": 0.03, "error": 0.02, "type": "[1,5] hydrogen shift"}]}

---

{"reactant": "C=N[C@H](F)[C@H](PN)[C@@H](O)CN", "reactions_ev": [{"product": "C/N=C\\F.NCC(O)/C=P\\N", "barrier": 1.65, "reaction_energy": 0.58, "error": 0.03}, {"product": "C=N[C@H](F)C(=P)[C@@H](O)CN.N", "barrier": 2.41, "reaction_energy": 1.24, "error": 0.03, "type": "loss of ammonia"}, {"product": "C=N[C@H](F)C[C@@H](O)CN.N=P", "barrier": 4.02, "reaction_energy": 1.35, "error": 0.03}, {"product": "C=N[C@H](F)[C@@H](C=O)PN.CN", "barrier": 4.15, "reaction_energy": 0.63, "error": 0.03, "type": "loss of methylamine"}]}

---

{"reactant": "C/C=C\\OCC(N)=O", "reactions_ev": [{"product": "C/C=C\\OCC(=N)O", "barrier": 2.25, "reaction_energy": 0.53, "error": 0.02, "type": "[1,3] hydrogen shift"}, {"product": "C=C(N)OC(C)C=O", "barrier": 2.35, "reaction_energy": 0.68, "error": 0.03, "type": "[3,3] sigmatropic shift"}, {"product": "CCC1OCC(=N)O1", "barrier": 2.94, "reaction_energy": -0.02, "error": 0.03}, {"product": "C/C=C\\O/C=C(\\N)O", "barrier": 2.98, "reaction_energy": 1.11, "error": 0.02, "type": "[1,3] hydrogen shift"}, {"product": "C=C[C@H]1OC[C@H](N)O1", "barrier": 3.21, "reaction_energy": 0.71, "error": 0.03}]}